Calculated relative energies of isomers, kJ/mol (electronic energies, gas phase; best shapes found; from a machine-learned potential)

CN(N)C[SiH](C)Br  0
CN(N)CC[SiH2]Br  48 ± 2
CN(N)C[SiH2]CBr  171 ± 2

C/C=N/C1=CC(C)CCS1  0
C=C[C@@H]1C(=N)SCC[C@@H]1C  1 ± 3
C/C=C/C(C)CCSC#N  25 ± 3
C[C@H]1CCSC2=N[C@H](C)[C@H]21  35 ± 3

C=CC1N/C(=C/C(=C)F)S1  0
C=C(F)/C=C1\S[C@H]2[C@H](C)N12  54 ± 3
C=C(F)/C=C1/[N-]C(C)C=[S+]1  79 ± 9

O[Si]1(F)C=CCCC1  0
C=C(F)[SiH]1CCCO1  313 ± 2
C=CC[SiH](O)C(=C)F  325 ± 2
C=CC[Si@H]1O[C@]1(C)F  427 ± 2

CC1=CC(=N)COC1  0
CC1=CC(C)=NOC1  106 ± 2
C=C1C=C(C)NOC1  148 ± 2
C=C1C=C(C)CON1  152 ± 2

C=C(CC)/C(Cl)=C\CC  0
C=C(C)C(Cl)C(=C)CC  5 ± 3
C=CCC(Cl)C(=C)CC  14 ± 3
C=C(CC)C(Cl)C1CC1  32 ± 3

C=C1C2C[B-]12C#[O+]  0
O=C1B=CC=CC1  10 ± 2
O=C1BC=C=CC1  56 ± 2
O=C1CC=C2CB12  144 ± 2
[CH2-]C1=CCC(=O)[B+]1  188 ± 9

C[C@@H]1[C@@H](C)CCC[C@H]1O  0
CCC[C@H](C)[C@@H](C)C=O  56 ± 2
CCC(C)CCCC=O  57 ± 2

NP1[C@@H](C=O)[C@H]1O  0
NP1[C@H](O)[C@H]1C=O  1 ± 2
OC1C=CONP1  177 ± 2

CC(=[NH2+])/C=C/N=[B-]1/CO/C1=C/S  0
C/C(N)=C/C#[N+][BH-]1CO/C1=C/S  27 ± 4
C/C(N)=C/C#[N+][BH-]1COC1C=S  39 ± 4